Calculated start, saddle point and product (electronic energies, gas phase; from a machine-learned potential, ±0.5 kcal/mol)

C1=CC1C1=CSC1 → C=C(C=S)C1C=C1 (ring opening)

Start (Å)
C -1.942 -0.273 0.378
C -1.362 -1.426 0.319
C -0.533 -0.316 0.921
C 0.572 0.282 0.158
C 1.712 0.892 0.529
S 2.339 1.241 -1.090
C 0.724 0.376 -1.338
H -2.793 0.354 0.185
H -1.377 -2.465 0.044
H -0.390 -0.297 1.998
H 2.159 1.125 1.483
H 0.845 -0.572 -1.859
H -0.002 1.006 -1.847

Saddle point (Å), 28.9 kcal/mol above the start
C -1.903 -0.463 0.590
C -1.243 -1.545 0.336
C -0.423 -0.406 0.892
C 0.512 0.339 0.017
C 1.606 1.079 0.403
S 2.686 1.239 -0.904
C 0.472 0.335 -1.406
H -2.820 0.092 0.598
H -1.210 -2.551 -0.039
H -0.104 -0.459 1.927
H 1.791 1.517 1.375
H 0.122 -0.524 -1.970
H 0.466 1.275 -1.937

Product (Å), -0.7 kcal/mol from the start
C -1.850 -0.390 0.651
C -1.239 -1.512 0.453
C -0.353 -0.355 0.823
C 0.515 0.299 -0.205
C 1.673 1.037 0.315
S 2.823 1.812 -0.530
C 0.262 0.229 -1.522
H -2.739 0.210 0.635
H -1.248 -2.542 0.151
H 0.049 -0.314 1.832
H 1.744 1.048 1.401
H -0.595 -0.315 -1.895
H 0.912 0.722 -2.229

Changing bonds at start, saddle and product (Å; atoms numbered as listed): S6-C7 1.85, 2.44, 3.17